Calculated reactions, lowest barriers found (electronic energies, gas phase; reactants and products apart; closed-shell steps only)

# CO[C@@H](O)[C@@H](C)[C@@H](C)CCO
→ CO.C[C@H](C=O)[C@@H](C)CCO: energy change 14 ± 1 kcal/mol; barrier 46 ± 1 kcal/mol
→ CO/C=C(\C)C(C)CCO.O: energy change 18 ± 1 kcal/mol; barrier 65 ± 1 kcal/mol
→ CCC(C)CCO.COC=O: energy change 0 ± 1 kcal/mol; barrier 88 ± 1 kcal/mol
→ C.C[C@H](C(=O)O)[C@@H](C)CCO: energy change -19 ± 1 kcal/mol; barrier 91 ± 2 kcal/mol
→ C=C(C)[C@H](C)[C@H](O)OC.CO: energy change 23 ± 1 kcal/mol; barrier 92 ± 1 kcal/mol

---

# FC1=C(S)CC1
→ C=C(F)C(=C)S: energy change -7 ± 1 kcal/mol; barrier 35 ± 1 kcal/mol
→ FC1CCC1=S: energy change -3 ± 1 kcal/mol; barrier 50 ± 1 kcal/mol
→ F[C@@]12CC[C@@H]1S2: energy change 1 ± 1 kcal/mol; barrier 52 ± 2 kcal/mol
→ F.S=C=C1CC1: energy change 23 ± 1 kcal/mol; barrier 66 ± 1 kcal/mol

---

# CC1=NC[C@@H](Cl)[C@H]1C
→ CC1=NC=CC1C.Cl: energy change 16 ± 1 kcal/mol; barrier 55 ± 1 kcal/mol
→ CC1=N[C@@H](Cl)C[C@H]1C: energy change -2 ± 1 kcal/mol; barrier 68 ± 1 kcal/mol
→ C=C1NC[C@@H](Cl)[C@H]1C: energy change 8 ± 1 kcal/mol; barrier 73 ± 1 kcal/mol
→ CC1=[NH+][CH-][C@@H](Cl)[C@H]1C: energy change 34 ± 1 kcal/mol; barrier 75 ± 1 kcal/mol
→ C=N[C@@]1(C)[C@H](C)[C@@H]1Cl: energy change 35 ± 1 kcal/mol; barrier 76 ± 2 kcal/mol
→ C.CC1=CC(Cl)C=N1: energy change 23 ± 1 kcal/mol; barrier 82 ± 1 kcal/mol
→ C=N/C(C)=C(/C)CCl: energy change 23 ± 1 kcal/mol; barrier 100 ± 1 kcal/mol

---

# C#CC(=S)N=C.C=C1[SiH2]C1F
→ C#CC1=NCC[C@@]2([SiH2][C@@H]2F)S1: energy change -52 ± 1 kcal/mol; barrier 6 ± 1 kcal/mol
→ C=NC1=C=C[C@@]2(CS1)[SiH2][C@@H]2F: energy change -30 ± 1 kcal/mol; barrier 13 ± 1 kcal/mol
→ C=NC1=C=CC[C@@]2([SiH2][C@@H]2F)S1: energy change -31 ± 1 kcal/mol; barrier 15 ± 1 kcal/mol
→ C=NC1=C=C[C@@]2(CS1)[SiH2][C@H]2F: energy change -29 ± 1 kcal/mol; barrier 16 ± 1 kcal/mol
→ C#C/C(S)=N/C[Si@@H]1C(=C)[C@H]1F: energy change -30 ± 1 kcal/mol; barrier 17 ± 1 kcal/mol
→ C=C=C(N=C)S[Si@@H]1C(=C)[C@H]1F: energy change -43 ± 1 kcal/mol; barrier 19 ± 1 kcal/mol